Loss of ethane: 12 computed examples (gas phase, no zero-point energy; products apart; closed-shell steps only; ±0.03 eV)

barrier, reaction energy in eV
CCC(C)(CC)C(C)N>>C=C(CC)C(C)N.CC  4.76  +0.86
C=C(CC)NC(=S)C=O>>C=C=NC(=S)C=O.CC  4.77  +1.94
C/C=N\CC(=N)CC>>C/C=N\CC#N.CC  4.61  +0.42
C=CCC(S)(CC)C(=S)OC>>C=CCC(=S)C(=S)OC.CC  3.76  +0.94
CC/C(O)=C(\C)[SiH3]>>CC.CC([SiH3])=C=O  3.81  +0.50
CCC(N)(O)C(=N)C(=O)O>>CC.N=C(O)C(=N)C(=O)O  4.34  +0.55
C/C=C(SCC)/C(C)=N/C>>C=CC(=S)/C(C)=N/C.CC  2.94  +0.86
CC[C@@]1(F)N=C[C@H](C)C1=O>>CC.CC1=CN=C(F)C1=O  3.31  +1.15
CC[C@@](N)(O)C[C@H](Br)C(N)N>>CC.NC(=O)CC(Br)C(N)N  3.70  -0.21
C=CC(S)CC>>C=CC=S.CC  3.47  +0.80
C=C(CC)/C(C)=C\N>>C=C=C(C)C=N.CC  3.52  +1.31
CCC(=N)C(CN)NC>>CC.CNC(C#N)CN  4.45  +0.33